Lowest calculated barriers found (gas phase, no zero-point energy; reactants and products apart; closed-shell steps only; from a machine-learned potential)

C/C(=C/Cl)CCO
- C=C(C)CCl.C=O: barrier 199 ± 2 kJ/mol, energy change +83 ± 2 kJ/mol
- C=C/C(C)=C\Cl.O: barrier 281 ± 2 kJ/mol, energy change +36 ± 2 kJ/mol
- CC1(CCl)CCO1: barrier 295 ± 2 kJ/mol, energy change +25 ± 2 kJ/mol
- C[C@@]1(CCl)C[C@H]1O: barrier 318 ± 2 kJ/mol, energy change +26 ± 2 kJ/mol
- C/C=C(/Cl)CCO: barrier 368 ± 2 kJ/mol, energy change +3 ± 2 kJ/mol
- C=O.CC(C)=CCl: barrier 381 ± 2 kJ/mol, energy change +75 ± 2 kJ/mol
O=C1C=C[C@@H]2S[C@H]12
- O=C1[C@@H]2C=C[C@H]1S2: barrier 174 ± 9 kJ/mol, energy change +88 ± 2 kJ/mol
- O=C=C/C=C\C=S: barrier 198 ± 9 kJ/mol, energy change +67 ± 2 kJ/mol
- O=C1C=CC=C1S: barrier 213 ± 9 kJ/mol, energy change +7 ± 2 kJ/mol
- O=C1C=CC(S)=C1: barrier 218 ± 9 kJ/mol, energy change +9 ± 2 kJ/mol
- O=C1C=CC(=S)C1: barrier 222 ± 9 kJ/mol, energy change -33 ± 2 kJ/mol
- O=C1C=CCC1=S: barrier 223 ± 9 kJ/mol, energy change 0 ± 2 kJ/mol
- OC1=C2SC2C=C1: barrier 318 ± 2 kJ/mol, energy change +174 ± 2 kJ/mol
C=CC(C)CC.N=C(C=C=O)N=O
- CC[C@@H](C)[C@@H]1CNC2=NOC(=O)[C@H]21: barrier 84 ± 9 kJ/mol, energy change -283 ± 4 kJ/mol
- C=CC(CC)C[NH+]1OC([O-])=CC1=N: barrier 167 ± 9 kJ/mol, energy change -137 ± 4 kJ/mol
C=CC(O)([SiH3])/C(N)=C/CC
- CC[C@@H]1C(=N)[C@@](O)([SiH3])[C@@H]1C: barrier 235 ± 3 kJ/mol, energy change -22 ± 3 kJ/mol
- C.C=CC(=N)C(O)([SiH3])C=C: barrier 294 ± 3 kJ/mol, energy change +60 ± 3 kJ/mol
- CC[C@@H]1CC[C@@](O)([SiH3])C1=N: barrier 300 ± 9 kJ/mol, energy change -86 ± 3 kJ/mol
- C=C=C([SiH3])/C(N)=C/CC.O: barrier 305 ± 3 kJ/mol, energy change +54 ± 3 kJ/mol